Calculated barriers for different R in [R]NC(=S)Nc1ccco1 ([1,3] hydrogen shift) (gas phase, electronic energies; lowest routes found; ±0.9 kcal/mol)

R = trifluoromethyl: FC(F)(F)NC(=S)Nc1ccco1 → FC(F)(F)/N=C(\[S-])[NH2+]c1ccco1

R,barrier relative to R = H / kcal/mol,reaction energy / kcal/mol
4-fluorophenyl,-6.6,+30.4
trifluoromethyl,-4.1,+29.7
cyclobutyl,-2.6,+34.9
methylthio,-0.7,+33.2
H,0.0,+35.6
(R = H: 52.2 kcal/mol)